Loss of water, calculated barrier and reaction energy (gas phase, no zero-point energy; products apart, ions in contact; closed-shell steps only; ±0.6 kcal/mol)

barrier, reaction energy in kcal/mol
CPCC(C)CO → C=C(C)CPC.O: 73, 10
CC1(CF)NCN(O)O1 → C/C(CF)=N\CN=O.O: 40, 8
CN(O)[SiH2]CC=O → C=N[SiH2]CC=O.O: 59, -22
OB(O)[C@@H]1CC[C@H](O)C1 → O.OB(O)C1C=CCC1: 69, 12
CC(O)/C(=C\F)CCCN → C=C/C(=C\F)CCCN.O: 70, 9
C#CC(O)(O)C#C → C#CC(=O)C#C.O: 45, 4
CC1(C)CC=C1CO → C=C1C=CC1(C)C.O: 86, 11
N=C(O)N/C=C/C(N)S → N#CN/C=C/C(N)S.O: 72, 20
CNC(C)CC(O)O → CNC(C)/C=C\O.O: 73, 13
O[C@@H]1CC[C@@H](OC(F)(F)F)C1 → FC(F)(F)OC1C=CCC1.O: 66, 13
COC(C)(O)C[S-] → CO/C(C)=C/[S-].O: 68, 10
C=C(C)NCC(C)(N)O → C=C(C)N/C=C(/C)N.O: 58, 14
NC(=O)[C@@H]1CC[C@@H](CCO)C1 → C=C[C@@H]1CC[C@@H](C(N)=O)C1.O: 71, 11
CN(O)C1(C)CC(=O)O1 → C=NC1(C)CC(=O)O1.O: 62, -22
CC1=NC(O)C(=C=S)CC1 → CC1=CCC(=C=S)C=N1.O: 57, 11